Calculated reactions, lowest barriers found (gas phase, electronic energies; products apart; machine-learned potential)

reaction, reaction energy, barrier (kcal/mol)
CC#CC(N)(CC)C(C)=N>>CC#N.CC=C=C(N)CC,+5.6 ± 0.7,43.6 ± 0.7
CC#CC(N)(CC)C(C)=N>>C=C=[C-]C([NH3+])(CC)C(C)=N,+59.4 ± 0.7,64.3 ± 0.7
CC#CC(N)(CC)C(C)=N>>CC[C@]12[NH2+][C-]1[C@@H](C)N=C2C,+32.7 ± 0.7,74.5 ± 2.2
CC#CC(N)(CC)C(C)=N>>CC[C@]12[NH2+][C-]1[C@@H](C)CC2=N,+33.2 ± 0.7,82.8 ± 0.7
CC#CC(N)(CC)C(C)=N>>C/C=C1/NC1(CC)C(C)=N,+5.6 ± 0.7,92.5 ± 0.7
N[C@H]1C[C@@H](N)N1>>N=CCC(N)N,-5.7 ± 0.4,52.0 ± 0.5
N[C@H]1C[C@@H](N)N1>>C=CN.N=CN,+6.0 ± 0.4,60.8 ± 0.4
N[C@H]1C[C@@H](N)N1>>N.NC1CC=N1,+18.0 ± 0.4,65.5 ± 0.4
N[C@H]1C[C@@H](N)N1>>N.NC1C=CN1,+26.4 ± 0.4,79.6 ± 0.4
N[C@H]1C[C@@H](N)N1>>CC(N)NC=N,-13.5 ± 0.4,92.8 ± 0.4